Easiest reactions found, calculated (electronic energies, gas phase; reactants and products apart; closed-shell steps only; from a machine-learned potential)

Reactions of CC12CP(C1)C(=C=O)O2

| product | barrier (kcal/mol) | reaction energy (kcal/mol) |
|---|---|---|
| C=C(C)CP=C=O.[C-]#[O+] | 43.3 ± 0.6 | -12.3 ± 0.6 |
| CC1(OC=C=O)C=PC1 | 73.1 ± 0.7 | 23.1 ± 0.6 |

Reactions of C1CSONO1.CC1=C(F)C1F

| product | barrier (kcal/mol) | reaction energy (kcal/mol) |
|---|---|---|
| C[C@@]12NOSCCO[C@]1(F)[C@@H]2F | 57.4 ± 2.2 | -63.4 ± 0.8 |

Reactions of O=C1OB(S)C(O)N1O

| product | barrier (kcal/mol) | reaction energy (kcal/mol) |
|---|---|---|
| O=C1O[B-](O)(S)C=[N+]1O | 16.8 ± 0.6 | -12.8 ± 0.6 |
| O=CB(S)O/C(O)=N/O | 49.1 ± 0.6 | 21.3 ± 0.7 |
| O=C1O[B-]2(S)OC2[NH+]1O | 49.4 ± 0.6 | 24.8 ± 0.6 |
| O=CB(S)OC(=O)NO | 58.3 ± 0.6 | 12.5 ± 0.7 |
| O=C(OB=S)N(O)CO | 62.7 ± 0.7 | 14.2 ± 0.6 |
| O.O=C1N=C(O)B(S)O1 | 63.4 ± 0.6 | -34.6 ± 0.6 |

Reactions of C=CC#CN=N.N=CC(O)N=S

| product | barrier (kcal/mol) | reaction energy (kcal/mol) |
|---|---|---|
| N=CC(O)N1CC=C=C(N=N)S1 | 7.7 ± 2.2 | -31.6 ± 2.2 |

Reactions of NC(S)=C=C=O

| product | barrier (kcal/mol) | reaction energy (kcal/mol) |
|---|---|---|
| NC(=S)C=C=O | 23.7 ± 0.4 | -20.8 ± 0.4 |
| [NH3+]C(=S)C#C[O-] | 37.1 ± 0.4 | 18.8 ± 0.4 |
| NC(=S)C#CO | 39.1 ± 0.4 | 14.5 ± 0.4 |
| N=C(S)C=C=O | 42.0 ± 0.4 | -7.3 ± 0.4 |
| N=C=C=C=O.S | 54.3 ± 0.4 | 17.7 ± 0.4 |
| N=C(S)C#CO | 59.0 ± 0.5 | 25.7 ± 0.4 |

Reactions of CC[C@@H]1C(=O)[C@@H]1C

| product | barrier (kcal/mol) | reaction energy (kcal/mol) |
|---|---|---|
| C/C=C/C(=O)CC | 48.8 ± 2.0 | -27.5 ± 0.3 |

Reactions of O/C(F)=C/P.O=C1CC12BO2

| product | barrier (kcal/mol) | reaction energy (kcal/mol) |
|---|---|---|
| O=C(F)[C@@H](P)[C@@]1(O)C[C@]12BO2 | 3.7 ± 0.8 | -51.4 ± 0.8 |

Reactions of COC1=CN(C)CN1C

| product | barrier (kcal/mol) | reaction energy (kcal/mol) |
|---|---|---|
| COC1=[N+](C)[CH-]N(C)C1 | 61.8 ± 0.6 | 30.8 ± 0.6 |

Reactions of CC(C)(N)OC(=O)F

| product | barrier (kcal/mol) | reaction energy (kcal/mol) |
|---|---|---|
| CC(C)=N.O=C(O)F | 12.0 ± 0.6 | 17.2 ± 0.6 |
| C=C(C)N.O=C(O)F | 24.2 ± 0.6 | 21.0 ± 0.6 |
| CC1(C)NC(O)(F)O1 | 62.4 ± 0.6 | 21.5 ± 0.6 |

Reactions of CN(C)OCC(C)(C)O

| product | barrier (kcal/mol) | reaction energy (kcal/mol) |
|---|---|---|
| C=NC.CC(C)(O)CO | 58.5 ± 0.6 | -16.0 ± 0.6 |
| CC(C)(O)C=O.CNC | 71.6 ± 0.6 | -21.4 ± 0.6 |
| C=C(C)CON(C)C.O | 72.1 ± 0.6 | 17.7 ± 0.6 |
| CC(C)=CON(C)C.O | 77.3 ± 0.7 | 13.7 ± 0.6 |
| C.CC(=O)CON(C)C | 88.2 ± 0.6 | 11.8 ± 0.6 |

Reactions of C=CCC(C)(CS)SC

| product | barrier (kcal/mol) | reaction energy (kcal/mol) |
|---|---|---|
| CS[C@@]1(C)CS[C@H](C)C1 | 54.0 ± 0.7 | -20.6 ± 0.6 |
| CS[C@@]1(C)CS[C@@H](C)C1 | 54.1 ± 0.6 | -21.2 ± 0.6 |
| C=CC.CS/C(C)=C/S | 57.9 ± 0.6 | 20.7 ± 0.6 |
| C=C(CS)SC.C=CC | 59.6 ± 0.7 | 22.2 ± 0.6 |
| CSC1(C)CCCSC1 | 61.6 ± 2.1 | -20.8 ± 0.6 |
| C=CCC(C)SC.C=S | 81.6 ± 0.6 | 27.9 ± 0.6 |
| C[C@@H]1CS[C@@](C)(CS)C1 | 88.6 ± 0.7 | -23.0 ± 0.6 |

Reactions of COC(C)(O)N1CC=C(C)C1

| product | barrier (kcal/mol) | reaction energy (kcal/mol) |
|---|---|---|
| CC(=O)N1CC=C(C)C1.CO | 29.9 ± 0.8 | -4.8 ± 0.8 |
| [CH2-]C(O)(OC)[NH+]1CC=C(C)C1 | 66.2 ± 0.8 | 58.4 ± 0.8 |
| CC1=CCNC1.COC(C)=O | 80.4 ± 2.1 | -0.8 ± 0.8 |
| CC1(C)CN2C[C@@H]1O[C@@]2(C)O | 100.9 ± 0.8 | -12.8 ± 0.8 |